Loss of formic acid, calculated (electronic energies, gas phase; products apart; closed-shell steps only; machine-learned potential, ±3 kJ/mol)

(barrier, reaction energy; kJ/mol)
- C=C(CC)OCN(C)OC=O → C=C(CC)O/C=N/C.O=CO: 179, -115
- CC1=CCP(C(=O)O)C1N → CC1=CCP=C1N.O=CO: 277, 56
- C=C(CC)OCN(C)OC=O → C=NCOC(=C)CC.O=CO: 228, -87
- CC1=CCP(C(=O)O)C1N → CC1=CC=PC1N.O=CO: 355, 102